Computed reactions and their energies (gas phase, electronic energies; reactants and products apart; closed-shell steps only; ±0.6 kcal/mol)

C1C[C:2]2([OH:1])N1CC[O:3]2 → C1C[C:2](=[O:1])N1CC[OH:3] (rearrangement): broken O1–H4, C2–O3; formed O3–H4; ΔE -14.1 kcal/mol

C1C[N:3]2CC[C:2]2([OH:1])O1 → C1C[NH:3]CC[C:2](=[O:1])O1 (rearrangement): broken O1–H4, C2–N3; formed N3–H4; ΔE -20.1 kcal/mol

C1CN2C[CH2:3][C:2]2([OH:1])O1 → C1CN(C[CH3:3])[C:2](=[O:1])O1 (rearrangement): broken O1–H4, C2–C3; formed C3–H4; ΔE -33.7 kcal/mol

O[C:1]12CC[N:2]1[CH2:3]CO2 → O[CH:1]1CC[N:2]=[CH:3]CO1 (rearrangement): broken C1–N2, C3–H4; formed C1–H4; ΔE -0.3 kcal/mol

O[C:1]12OCC[N:4]1[CH2:3][CH2:2]2 → O[C:1](OCC[N:4]=[CH2:3])=[CH2:2] (rearrangement): broken C1–N4, C2–C3; ΔE 12.8 kcal/mol

C1S[C:2]2=[N:3]NC12.CSC=C=C[NH2:1] → CSC=C=C[NH:1][C@:2]12SC[C@H]1N[NH:3]2 (addition): broken N1–H4; formed N1–C2, H4–N3; ΔE -39.1 kcal/mol

CCOCO[P:1]([Cl:2])[CH2:3]C → CCOCO/[P:1]=[CH:3]/C.[ClH:2] (loss of hydrogen chloride): broken P1–Cl2, C3–H4; formed Cl2–H4; ΔE 41.0 kcal/mol

CCOCO[P:1]([Cl:2])[CH2:3]C → CCOCO/[P:1]=[CH:3]\C.[ClH:2] (loss of hydrogen chloride): broken P1–Cl2, C3–H4; formed Cl2–H4; ΔE 39.7 kcal/mol

CCO[CH2:1][O:2][P:3](Cl)CC → CCO[CH:1]=[O:2].CC[PH:3]Cl (fragmentation): broken C1–H4, O2–P3; formed P3–H4; ΔE 14.4 kcal/mol

CCOCO[P:1](Cl)[CH2:2][CH3:3] → CCOCO[PH:1]Cl.[CH2:2]=[CH2:3] (loss of ethylene): broken P1–C2, C3–H4; formed P1–H4; ΔE 34.3 kcal/mol

CCP(Cl)OC[O:3][CH2:2][CH3:1] → CCP(Cl)OC[OH:3].[CH2:1]=[CH2:2] (loss of ethylene): broken C1–H4, C2–O3; formed O3–H4; ΔE 18.5 kcal/mol

CCP(Cl)O[CH2:3][O:2][CH2:1]C → CCP(Cl)O[CH:3]=[O:2].C[CH3:1] (loss of ethane): broken C1–O2, C3–H4; formed C1–H4; ΔE -5.2 kcal/mol